Computed reactions, easiest found (electronic energies, gas phase; products apart; from a machine-learned potential, ±0.4 kcal/mol)

reaction, reaction energy, barrier (kcal/mol)
ClC1=CCC1 >> C=CC(=C)Cl  -9.0  36.1
ClC1=CCC1 >> Cl[C@H]1[C@@H]2C[C@H]12  16.9  82.5
ClC1=CCC1 >> ClC1[C@H]2C[C@H]12  19.1  82.5
ClC1=CCC1 >> ClCC1=CC1  26.2  86.1
ClC1=CCC1 >> ClC=C1CC1  11.5  86.9
ClC1=CCC1 >> ClC1=CC=C1.[H][H]  72.8  98.3